Calculated reactions, lowest barriers found (gas phase, electronic energies; reactants and products apart)

CC(/N=C\[O-])[NH+]=O

| product | barrier (eV) | reaction energy (eV) | kind |
|---|---|---|---|
| CC(N=O)/N=C\O | 0.32 ± 0.02 | -0.76 ± 0.02 | [1,5] hydrogen shift |
| C/C=N/C=O.N=O | 0.43 ± 0.02 | 0.14 ± 0.09 | dissociation |
| CC(N=O)NC=O | 0.74 ± 0.02 | -1.38 ± 0.02 | [1,3] hydrogen shift |
| C/C(=N\C=O)NO | 2.62 ± 0.09 | -1.76 ± 0.02 | [1,3] hydrogen shift |

---

C#C[C@]12O[C@H]1P2.O/C=N/C1CN1

| product | barrier (eV) | reaction energy (eV) | kind |
|---|---|---|---|
| O[C@H](/C=C/[C@]12O[C@H]1P2)/N=C1/CN1 | 1.66 ± 0.04 | -1.03 ± 0.04 | addition |
| C=C([C@@H](O)/N=C1/CN1)[C@]12O[C@H]1P2 | 1.80 ± 0.04 | -1.05 ± 0.04 | addition |

---

C[C@H]([SiH3])[C@H]1O[C@@H]1O

| product | barrier (eV) | reaction energy (eV) | kind |
|---|---|---|---|
| C/C=C/C(O)O[SiH3] | 1.20 ± 0.02 | -1.56 ± 0.02 |  |
| C[C@H]([SiH3])[C@@H](O)C=O | 1.78 ± 0.02 | -0.73 ± 0.02 |  |
| C[C@H]([SiH3])[C@H](O)C=O | 2.12 ± 0.02 | -0.75 ± 0.02 |  |
| C/C([SiH3])=C\C(O)O | 2.54 ± 0.02 | -0.58 ± 0.02 |  |
| C/C=C/[SiH3].O=CO | 3.10 ± 0.02 | -0.64 ± 0.02 | loss of formic acid |